Calculated relative energies of isomers, kJ/mol (gas phase, no zero-point energy; best shapes found; machine-learned potential, ±3 kJ/mol)

| isomer | energy |
|---|---|
| CS(=O)(=O)C(N)(C#N)CO | 0 |
| CS(=O)(=O)C1(N)COC1=N | 44 |
| C=S(=O)(O)C(N)(C#N)CO | 190 |
| CS1(=O)(O)OCC1(N)C#N | 196 |

| isomer | energy |
|---|---|
| C[C@]12S[C@@H]3C[C@H]1[C@H]2C3 | 0 |
| C/C=C1\C[C@H]2C[C@@H]1S2 | 75 |
| C[C@H]1S[C@@H]2CC=C1C2 | 178 |
| C[C@H]1S[C@H]2C[C@@]13C[C@H]23 | 252 |

| isomer | energy |
|---|---|
| CC1=CCCC1(F)C(=O)Cl | 0 |
| C=C1C=CC[C@]1(F)[C@@H](O)Cl | 68 |
| C/C=C\C(C)=C(\F)C(=O)Cl | 88 |
| C[C@]12C=CC[C@@]1(F)[C@]2(O)Cl | 135 |

| isomer | energy |
|---|---|
| N#C[C@]1(N)CO[C@@H](O)C1 | 0 |
| N#CC(N)(CO)CC=O | 18 |
| N#CC(N)(/C=C\O)CO | 41 |
| N=C1OCC1(N)CC=O | 72 |